Lowest calculated barriers found (gas phase, electronic energies; reactants and products apart; machine-learned potential)

reaction, barrier, reaction energy (kcal/mol)
CCCP.C[C@@H]1O[C@@]1(F)S >> CCCPOC(F)(S)CC  49.9 ± 0.7  -47.9 ± 0.7
CC[C@@H]1CC[C@]1(C)Cl >> C=C1CCC1CC.Cl  50.7 ± 0.6  +23.5 ± 0.6
CC[C@@H]1CC[C@]1(C)Cl >> CCC1CC=C1C.Cl  53.0 ± 0.6  +23.2 ± 0.6
CC[C@@H]1CC[C@]1(C)Cl >> C=C(Cl)CCCCC  100.9 ± 0.6  +0.3 ± 0.6
F[C@@]12N=N[C@@H]1O2.NCCCN >> N=N[C@@H]1O[C@]1(F)NCCCN  27.9 ± 2.2  -52.3 ± 0.8